Easiest reactions found, calculated (gas phase, no zero-point energy; reactants and products apart; closed-shell steps only; machine-learned potential)

Start: C[C@@H]1[C@@H](N)N1N.S=C1CCNS1
→ CCNSC(=S)N[C@@H]1[C@@H](C)N1N: barrier 72.1 ± 0.8 kcal/mol, ΔE -18.0 ± 0.8 kcal/mol

Start: CN1C=NCC1.N#C[C@@H]1[C@@H]2NN12
→ CN1CC=N[C@H]1C(=N)[C@@H]1[C@@H]2NN12: barrier 45.1 ± 0.8 kcal/mol, ΔE -1.8 ± 0.8 kcal/mol  (addition)

Start: CC(F)C(Cl)Cl
→ C[C@@H](Cl)[C@H](F)Cl: barrier 62.6 ± 0.4 kcal/mol, ΔE -2.2 ± 0.4 kcal/mol
→ C=CC(Cl)Cl.F: barrier 64.3 ± 0.4 kcal/mol, ΔE +16.1 ± 0.4 kcal/mol  (loss of hydrogen fluoride)
→ C/C(F)=C/Cl.Cl: barrier 65.0 ± 0.4 kcal/mol, ΔE +15.9 ± 0.4 kcal/mol  (loss of hydrogen chloride)
→ CC=C(Cl)Cl.F: barrier 66.7 ± 0.4 kcal/mol, ΔE +13.9 ± 0.4 kcal/mol  (loss of hydrogen fluoride)
→ C/C(F)=C\Cl.Cl: barrier 66.7 ± 0.4 kcal/mol, ΔE +16.2 ± 0.4 kcal/mol  (loss of hydrogen chloride)
→ CC(F)(Cl)CCl: barrier 79.9 ± 0.4 kcal/mol, ΔE -5.2 ± 0.4 kcal/mol
→ CCC(F)(Cl)Cl: barrier 97.2 ± 0.5 kcal/mol, ΔE -1.6 ± 0.4 kcal/mol